Isomers by computed energy, kJ/mol (electronic energies, gas phase; best shapes found; from a machine-learned potential, ±1.8 kJ/mol)

| isomer | energy |
|---|---|
| C1=NPCCC1 | 0 |
| C1CCP=NC1 | 11 |
| C1=[NH+][P-]CCC1 | 65 |
| C=P/N=C\CC | 75 |
| N=CCCC=P | 103 |
| C=CCCN=P | 120 |

---

| isomer | energy |
|---|---|
| CC(F)(CCl)C(=O)F | 0 |
| CCC(F)(Cl)C(=O)F | 9 |
| CCC(F)(F)C(=O)Cl | 13 |